Computed reactions and their energies (electronic energies, gas phase; reactants and products apart; closed-shell steps only)

reactant: C[C:2](=O)[NH:1]CO.N[OH:3]
product: C[C:2](=O)[O:3]N.OC[NH2:1]
bonds: broken N1–C2, O3–H4; formed N1–H4, C2–O3
reaction energy: 0.13 ± 0.02 eV

reactant: N[OH:3].OC[C:1]#[CH:2]
product: N[O:3]/[CH:2]=[CH:1]/CO
bonds: broken O3–H4; formed C1–H4, C2–O3
reaction energy: -1.36 ± 0.02 eV

reactant: F[CH2:1][OH:2].NO
product: F[CH:1]=[O:2].NO.[H:3][H:4]
bonds: broken C1–H3, O2–H4; formed H3–H4
reaction energy: 0.61 ± 0.02 eV

reactant: FC[OH:1].[NH2:2][OH:3]
product: FC[O:1][NH2:2].[OH2:3]
bonds: broken O1–H4, N2–O3; formed O1–N2, H4–O3
reaction energy: -0.34 ± 0.02 eV

reactant: FC(F)(F)[O:3][CH2:1][OH:2].O[NH2:4]
product: FC(F)(F)[OH:3].O[NH2:4].[CH2:1]=[O:2]
bonds: broken C1–O3, O2–H5, N4–H6; formed O3–H6, H5–N4
reaction energy: 0.62 ± 0.03 eV

reactant: N[OH:3].O[CH2:1][O:2]C(F)(F)F
product: FC(F)(F)[OH:2].N[O:3][CH2:1]O
bonds: broken C1–O2, O3–H4; formed C1–O3, O2–H4
reaction energy: -0.19 ± 0.03 eV

reactant: FC(F)(F)O[CH2:1][OH:2].N[OH:3]
product: N[O:3][CH2:1]OC(F)(F)F.[OH2:2]
bonds: broken C1–O2, O3–H4; formed C1–O3, O2–H4
reaction energy: -0.14 ± 0.03 eV

reactant: O[CH2:1][SiH3:2].[NH2:3][OH:4]
product: O[CH2:1][NH2:3].[SiH3:2][OH:4]
bonds: broken C1–Si2, N3–O4; formed C1–N3, Si2–O4
reaction energy: -3.10 ± 0.02 eV

reactant: C[S:3][CH2:1][OH:2].NO
product: C[SH:3].NO.[CH2:1]=[O:2]
bonds: broken C1–S3, O2–H4; formed S3–H4
reaction energy: 0.85 ± 0.02 eV

reactant: CS[CH2:1][OH:2].N[OH:3]
product: CS[CH2:1][O:3]N.[OH2:2]
bonds: broken C1–O2, O3–H4; formed C1–O3, O2–H4
reaction energy: -0.18 ± 0.02 eV

reactant: N[OH:3].[CH3:1][OH:2]
product: N[OH:3].[CH2:1]=[O:2].[H:4][H:6]
bonds: broken C1–H4, O2–H5, O3–H6; formed H4–H6, H5–O3
reaction energy: 1.27 ± 0.01 eV

reactant: N[OH:3].[CH3:1][OH:2]
product: N[O:3][CH3:1].[OH2:2]
bonds: broken C1–O2, O3–H4; formed C1–O3, O2–H4
reaction energy: -0.21 ± 0.01 eV

reactant: O[NH2:3].[CH3:1][OH:2]
product: O[NH:3][CH3:1].[OH2:2]
bonds: broken C1–O2, N3–H4; formed C1–N3, O2–H4
reaction energy: -0.45 ± 0.01 eV

reactant: C[N:2](C)[CH2:1]O.N[OH:3]
product: C[NH:2]C.N[O:3][CH2:1]O
bonds: broken C1–N2, O3–H4; formed C1–O3, N2–H4
reaction energy: 0.05 ± 0.02 eV